Isomers by computed energy, kcal/mol (gas phase, no zero-point energy; best shapes found; ±0.6 kcal/mol)

| isomer | energy |
|---|---|
| ClC12CCC1=COC2 | 0.0 |
| ClC1OCC2=C1CC2 | 2.8 |
| Cl[C@]12[CH-][O+]=C[C@@H]1CC2 | 54.5 |

---

| isomer | energy |
|---|---|
| CC(F)NC/N=C/O | 0.0 |
| CC(F)/N=C\NCO | 6.0 |
| CC(F)N1CN1CO | 41.3 |
| C=[N+]([N-]CO)C(C)F | 48.5 |

---

| isomer | energy |
|---|---|
| C=C[C@]1(O)C[C@@H](O)OC1=O | 0.0 |
| C=CC(O)(C=O)CC(=O)O | 2.0 |
| C=CC(O)(CC=O)C(=O)O | 3.4 |
| C=CC(O)(/C=C\O)C(=O)O | 8.7 |

---

| isomer | energy |
|---|---|
| N#C[C@H]1CCN(O)[C@H]1O | 0.0 |
| N=C1ON2CC[C@H]1[C@@H]2O | 1.9 |
| N=C=CCCN(O)C=O | 18.3 |

---

| isomer | energy |
|---|---|
| N#C/C=N/C(N)CO | 0.0 |
| N=C=C1NC(N)CO1 | 25.7 |
| N=C=C=NC(N)CO | 40.6 |

---

| isomer | energy |
|---|---|
| C=C(SC)/C(Cl)=C/C | 0.0 |
| C=C/C(Cl)=C(/C)SC | 0.4 |
| C=C/C(Cl)=C(\C)SC | 0.8 |
| CSC1=C(Cl)C(C)C1 | 4.8 |
| CC(C)/C(Cl)=C1/CS1 | 5.5 |